Calculated relative energies of isomers, eV (electronic energies, gas phase; best shapes found)

| isomer | energy |
|---|---|
| C/C=C1\C=NOC1 | 0.00 |
| C[C@H]1C[C@]12C=NO2 | 1.44 ± 0.09 |
| O/N=C\[C@@]12C[C@@H]1C2 | 1.56 ± 0.09 |
| CC1C/C1=C\N=O | 1.81 ± 0.09 |
| CC1C=C1/C=N\O | 1.84 ± 0.09 |
| CC1CC1=C=NO | 1.88 ± 0.09 |

---

| isomer | energy |
|---|---|
| CC/C(CO)=C(/C=O)C(N)O | 0.00 |
| CC/C(CO)=C(\C=N)C(O)O | 0.18 ± 0.03 |
| CC/C(CO)=C1/[C@@H](O)O[C@H]1N | 0.38 ± 0.03 |

---

| isomer | energy |
|---|---|
| N=C(N)CC(O)P | 0.00 |
| NC(N)(O)CC=P | 0.18 ± 0.02 |
| NC1(N)CC(P)O1 | 0.61 ± 0.02 |

---

| isomer | energy |
|---|---|
| CC/C=C(\C)C(=O)SC | 0.00 |
| CSC(=O)C(C)C1CC1 | 0.38 ± 0.03 |
| CS/C(O)=C(\C)C1CC1 | 1.21 ± 0.03 |

---

| isomer | energy |
|---|---|
| CC1CC(=N)CCC1=N | 0.00 |
| CC1CC(N)=CC=C1N | 0.11 ± 0.03 |
| CC1CC(=N)CC=C1N | 0.11 ± 0.03 |
| C/C=C(/N)C(C)CC#N | 0.30 ± 0.03 |
| CC(C)/C(N)=C\CC#N | 0.34 ± 0.03 |
| C[C@]12C[C@@]1(N)CC=C2N | 0.75 ± 0.03 |
| CC1=C([NH3+])[CH-]CC(=N)C1 | 3.04 ± 0.03 |

---

| isomer | energy |
|---|---|
| CN[SiH](N)NCBr | 0.00 |
| CN[SiH](CBr)NN | 2.06 ± 0.02 |
| C[NH2+][SiH](CBr)[N-]N | 3.87 ± 0.02 |